Computed reactions and barriers (electronic energies, gas phase; reactants and products apart; closed-shell steps only)

reactant: O/C=N/O[C:2](CS)([NH2:1])[OH:3]
product: O/C=N/O[C:2](CS)=[O:3].[NH3:1]
bonds: broken N1–C2, O3–H4; formed N1–H4
barrier: 167 ± 3 kJ/mol
reaction energy: 19 ± 3 kJ/mol

reactant: NC(O)(CS)O/[N:1]=C/[OH:2]
product: NC(O)(CS)O[NH:1]C=[O:2]
bonds: broken O2–H3; formed N1–H3
barrier: 176 ± 3 kJ/mol
reaction energy: -26 ± 3 kJ/mol

reactant: N[C:1](CS)([OH:2])[O:3]/N=[CH:4]/O
product: N[C:1](CS)=[O:2].O[CH2:4]N=[O:3]
bonds: broken C1–O3, O2–H5; formed C4–H5
barrier: 207 ± 3 kJ/mol
reaction energy: 77 ± 3 kJ/mol

reactant: O[C:2](CS)([NH2:1])[O:3]/N=[CH:4]/O
product: O[C:2](CS)=[NH:1].O[CH2:4]N=[O:3]
bonds: broken N1–H5, C2–O3; formed C4–H5
barrier: 265 ± 3 kJ/mol
reaction energy: 126 ± 3 kJ/mol

reactant: CN(C)COC([O:2][CH2:1]c1occ[cH:4]1)=[O:3]
product: CN(C)COC(=[O:2])[O:3][CH:4]1C=COC1=[CH2:1]
bonds: broken C1–O2; formed O3–C4
barrier: 216 ± 4 kJ/mol
reaction energy: 72 ± 4 kJ/mol

reactant: C=C(N)[SiH2:1]Br.CC[P:2](C)C=[NH:3]
product: C=C(N)[SiH:1](Br)[P:2](C)(=C[NH2:3])CC
bonds: broken Si1–H4; formed Si1–P2, H4–N3
barrier: 129 ± 3 kJ/mol
reaction energy: 29 ± 3 kJ/mol

reactant: C[N+](=[CH2:1])[B-:2](F)(F)[F:3]
product: CN([CH2:1][F:3])[B:2](F)F
bonds: broken B2–F3; formed C1–F3
barrier: 202 ± 2 kJ/mol
reaction energy: 76 ± 2 kJ/mol

reactant: C=[N+:1]([CH3:2])[B-:3](F)(F)[F:4]
product: C=[N:1][B:3](F)F.[CH3:2][F:4]
bonds: broken N1–C2, B3–F4; formed C2–F4
barrier: 383 ± 2 kJ/mol
reaction energy: 241 ± 2 kJ/mol

reactant: FC#[C:1][C:2]1(Cl)C[CH2:3]1
product: F[C][C:1]1=[C:2](Cl)C[CH2:3]1
bonds: broken C2–C3; formed C1–C3
barrier: 224 ± 2 kJ/mol
reaction energy: 72 ± 2 kJ/mol

reactant: F[C:1]#C[C:2]1([Cl:3])CC1
product: F[C:1](=C=[C:2]1CC1)[Cl:3]
bonds: broken C2–Cl3; formed C1–Cl3
barrier: 234 ± 2 kJ/mol
reaction energy: -20 ± 2 kJ/mol

reactant: FC#[C:1][C:2]1([Cl:3])CC1
product: F[C][C:1](=[C:2]1CC1)[Cl:3]
bonds: broken C2–Cl3; formed C1–Cl3
barrier: 288 ± 2 kJ/mol
reaction energy: 117 ± 2 kJ/mol

reactant: FC#C[C:1]1([Cl:2])C[CH2:3]1
product: FC#C[C:1]1=[CH:3]C1.[ClH:2]
bonds: broken C1–Cl2, C3–H4; formed Cl2–H4
barrier: 293 ± 2 kJ/mol
reaction energy: 160 ± 2 kJ/mol

reactant: F[C:1]#C[C:2]1(Cl)[CH2:3][CH2:4]1
product: F[CH:1]=C=[C:2](Cl)[CH:3]=[CH2:4]
bonds: broken C2–C4, C3–H5; formed C1–H5
barrier: 330 ± 9 kJ/mol
reaction energy: -99 ± 2 kJ/mol

reactant: C=NNCC(C)([SH:1])[N:2]=C
product: C=NNCC(C)([S-:1])[NH+:2]=C
bonds: broken S1–H3; formed N2–H3
barrier: 143 ± 3 kJ/mol
reaction energy: 75 ± 3 kJ/mol

reactant: C=NNC[C:1](N=C)([CH3:2])[SH:3]
product: C=NNC[C:1](N=C)=[CH2:2].[SH2:3]
bonds: broken C1–S3, C2–H4; formed S3–H4
barrier: 231 ± 3 kJ/mol
reaction energy: 91 ± 3 kJ/mol

reactant: C=NC(C)(S)C[NH:3][N:2]=[CH2:1]
product: C=NC(C)(S)C[NH2:3].[CH:1]#[N:2]
bonds: broken C1–H4, N2–N3; formed N3–H4
barrier: 253 ± 3 kJ/mol
reaction energy: -57 ± 3 kJ/mol

reactant: CC1[SiH2:3][C:4]1=N.CCS[P:1](C)[OH:2]
product: CCS[P:1](C)[C:4](=N)C(C)[SiH2:3][OH:2]
bonds: broken P1–O2, Si3–C4; formed P1–C4, O2–Si3
barrier: 110 ± 3 kJ/mol
reaction energy: -284 ± 3 kJ/mol

reactant: O=CCO[C:1](=O)[O:2][CH2:3][N+:4](=O)[O-:5]
product: O=CCO[C:1](=O)[O:5][N:4]=O.[O:2]=[CH2:3]
bonds: broken C1–O2, C3–N4; formed C1–O5
barrier: 234 ± 3 kJ/mol
reaction energy: 84 ± 3 kJ/mol

reactant: O=CCO[C:1](O[CH2:3][N+]([O-])=[O:4])=[O:2]
product: O=CCO[C:1]1([OH:2])O[CH:3]=[N+]([O-])[O:4]1
bonds: broken C3–H5; formed C1–O4, O2–H5
barrier: 247 ± 3 kJ/mol
reaction energy: 122 ± 3 kJ/mol

reactant: O=CCOC(=O)O[CH2:1][N+:2]([O-])=[O:3]
product: O=CCOC(=O)O[CH2:1][O:3][N:2]=O
bonds: broken C1–N2; formed C1–O3
barrier: 257 ± 3 kJ/mol
reaction energy: -9 ± 3 kJ/mol

reactant: O=CCOC(=O)O[CH2:1][N+](=O)[O-:2]
product: O=CCOC(=O)O/[CH:1]=[N+](\[O-])[OH:2]
bonds: broken C1–H3; formed O2–H3
barrier: 278 ± 3 kJ/mol
reaction energy: 78 ± 3 kJ/mol

reactant: CCCOC(=[O:1])[O:2][CH2:3][CH2:4]C
product: CCCOC([OH:1])=[O:2].C[CH:4]=[CH2:3]
bonds: broken O2–C3, C4–H5; formed O1–H5
barrier: 220 ± 2 kJ/mol
reaction energy: 64 ± 2 kJ/mol

reactant: CCCOC(=O)O[CH2:1][CH2:2][CH3:3]
product: CCCOC(=O)O[CH3:1].[CH2:2]=[CH2:3]
bonds: broken C1–C2, C3–H4; formed C1–H4
barrier: 391 ± 2 kJ/mol
reaction energy: 119 ± 2 kJ/mol

reactant: CCCO[C:2](=O)[O:1]CC[CH3:3]
product: CCCO[C:2](=O)[CH2:3]CC[OH:1]
bonds: broken O1–C2, C3–H4; formed O1–H4, C2–C3
barrier: 414 ± 2 kJ/mol
reaction energy: 17 ± 2 kJ/mol

reactant: CCCO[C:1](OCC[CH3:3])=[O:2]
product: CCCO[CH:1]1OCC[CH2:3][O:2]1
bonds: broken C3–H4; formed C1–H4, O2–C3
barrier: 470 ± 2 kJ/mol
reaction energy: 108 ± 2 kJ/mol

reactant: CCCO[C:1](OC[CH2:3]C)=[O:2]
product: CCCO[C@@H:1]1OC[C@@H:3](C)[O:2]1
bonds: broken C3–H4; formed C1–H4, O2–C3
barrier: 491 ± 2 kJ/mol
reaction energy: 91 ± 2 kJ/mol

reactant: CS([CH2:1]OC(=O)OCCc1ccccc1)=[O:2]
product: C[S+]([CH-:1]OC(=O)OCCc1ccccc1)[OH:2]
bonds: broken C1–H3; formed O2–H3
barrier: 206 ± 5 kJ/mol
reaction energy: 114 ± 5 kJ/mol

reactant: CS(=O)COC(=O)[O:2][CH2:1][CH2:3]c1ccccc1
product: CS(=O)COC(=O)[OH:2].c1ccc([CH:3]=[CH2:1])cc1
bonds: broken C1–O2, C3–H4; formed O2–H4
barrier: 288 ± 5 kJ/mol
reaction energy: 61 ± 5 kJ/mol

reactant: C/C=C\C/[N:1]=C(\C)[OH:2]
product: C/C=C\C[NH:1]C(C)=[O:2]
bonds: broken O2–H3; formed N1–H3
barrier: 138 ± 2 kJ/mol
reaction energy: -58 ± 2 kJ/mol

reactant: [SiH3]COC([O:2][CH2:1]c1ccc(Cl)c[cH:4]1)=[O:3]
product: [SiH3]COC(=[O:2])[O:3][CH:4]1C=C(Cl)C=CC1=[CH2:1]
bonds: broken C1–O2; formed O3–C4
barrier: 231 ± 4 kJ/mol
reaction energy: 126 ± 4 kJ/mol

reactant: O=C(OCc1ccc(Cl)cc1)[O:1][CH2:2][SiH3:3]
product: O=C(OCc1ccc(Cl)cc1)[OH:1].[CH2:2]=[SiH2:3]
bonds: broken O1–C2, Si3–H4; formed O1–H4
barrier: 326 ± 4 kJ/mol
reaction energy: 118 ± 4 kJ/mol